Isomers by computed energy, kcal/mol (gas phase, no zero-point energy; best shapes found; from a machine-learned potential)

isomer,energy
Cl[C@H]1S[C@H]2CC[C@@H]1C=N2,0
S=C(Cl)C1CCC=NC1,11 ± 1
S/C(Cl)=C1/CCC=NC1,16 ± 1
C=NC1CCC=C(Cl)S1,19 ± 1
S[C@]1(Cl)[C@@H]2CC=CN1C2,38 ± 1
S[C@]1(Cl)C2=NC[C@@H]1CC2,63 ± 1

---

isomer,energy
CCC1C=C1c1ccco1,0
C/C=C/C=C=C1CC=CO1,0
C/C=C\C=C=C1CC=CO1,2 ± 1

---

isomer,energy
C=[O+][c-]1cccc1C(=C)Br,0
C=C(Br)C1=CC=C=C1OC,29 ± 2
C=C(Br)C1=C(OC)C#CC1,48 ± 2

---

isomer,energy
C/C=C(/C)CC(=O)CC,0
CC[C@H]1C=C(C)[C@H](C)O1,3 ± 1
C=C/C(C)=C\C(O)CC,14 ± 1
CC[C@@H]1O[C@]2(C)[C@H]1[C@@H]2C,32 ± 1
CCC1=C[C-](C)C(C)[OH+]1,77 ± 1

---

isomer,energy
BN/N=C\Oc1ccccc1,0
[BH3-][NH+]1N=COc2ccccc21,23 ± 1
[BH3-]N=[N+]=COc1ccccc1,63 ± 1
[BH3-]N1N=C[O+]=C2C=CC=CC21,67 ± 1

---

isomer,energy
CC(=O)C1=CC1[N+](=O)[O-],0
CC(=O)C1(ON=O)C=C1,2 ± 1
CC(=O)C1=CC1ON=O,4 ± 1

---

isomer,energy
CC(C)=C(CS)C(F)=S,0
C=C(C)C(CS)C(F)=S,4 ± 1
C=C1C(C)(C)SC1(F)S,5 ± 1
CC1(C)SC(F)=C1CS,7 ± 1
CC1(C)[S+]=C(F)C1C[S-],53 ± 2

---

isomer,energy
C/C=C(\C)[Si@]1(O)S[C@H]1C,0
C=C1S[C@H](C)[C@@H](C)[Si@H]1O,6 ± 1
C=C1[C@H](C)S[C@@H](C)[Si@@H]1O,7 ± 1
C/C=C(\C)[SiH](O)C(C)=S,18 ± 1
C=C(S)[SiH](O)/C(C)=C/C,20 ± 1
C/C=C(C)/[Si](O)=C(/C)S,39 ± 1
C=C[C@]1(C)[Si@H](O)[C@]1(C)S,43 ± 1

---

isomer,energy
CN[C@H]1CC[C@@H](C)N1,0
CCC(C)/N=C/NC,1 ± 1
CCC(C)N/C=N/C,1 ± 1
CCC(C)N/C=N\C,3 ± 1
C/N=C/CCC(C)N,7 ± 1
CN/C=C/CC(C)N,10 ± 1
C/N=C\CCC(C)N,10 ± 1
CN[C@H]1C[CH-][C@@H](C)[NH2+]1,67 ± 1

---

isomer,energy
CCSCc1cccs1,0
CCSC=C=C/C=C\S,47 ± 1
CCSCC=C=CC=S,48 ± 1